Calculated relative energies of isomers, eV (gas phase, no zero-point energy; best shapes found; ±0.03 eV)

CCC(C)(C)C(=O)C=C=O < CCC(C)(C)C#CC(=O)O < CCC(C)(C)C(O)=C=C=O < CCC(C)(C)C(=O)C#CO < CC1(C)CCC([C]O)C1=O
0.00, 0.47, 0.76, 1.55, 1.62

CNOC(C)=O < C=C(O)ONC < CC(=O)[NH+](C)[O-]
0.00, 1.11, 1.25

CC(=O)NCOC(C)=O < CC(=O)CNOC(C)=O < C=C(O)CNOC(C)=O < C=C(O)ONCC(C)=O
0.00, 2.20, 2.69, 3.30

CC[C@H](OC)[C@@](N)(F)C(=P)S < CC[C@H](OC)[C@@](N)(F)C(P)=S < CC[C-](OC)C([NH3+])(F)C(P)=S
0.00, 0.08, 2.70

CC(=C=O)C#CC(C)Cl < C=C(O)C#C/C=C(/C)Cl < C[C@H](Cl)C#C[C@@H]1CC1=O < CC(Cl)=C=C=C1CC1O < CC(Cl)C#CC1=C(O)C1 < CC(Cl)C=C=C1C=C1O < C=C([C]O)C#CC(C)Cl
0.00, 0.06, 0.96, 1.55, 1.70, 1.89, 2.08

N=CC1(S)CCCC1 < CCC/C=C(\S)C=N < CCCCC(=S)C=N
0.00, 0.31, 0.38

CCC(=N)C(S)C(=N)Cl < CCC(N)(Cl)C(=S)C=N < CCC1(Cl)NC(N)=C1S < CCC(N)(Cl)C(S)=C=N < CC[C@](N)(Cl)[C@]1(S)C=N1 < CC[C@](N)(Cl)[C@@]1(S)C=N1
0.00, 0.27, 0.39, 0.43, 1.13, 1.19

CC#CC1CC=C([S-])C(=[NH2+])O1 < CC#C[C@H]1C[C@H]2C(=S)[C@@]2(N)O1 < CC1=C=CC[C@H]2C(=S)[C@@]2(N)O1 < CC#C[C@H](O)C[C@@H]1C(=N)C1=S
0.00, 1.33, 1.78, 2.01

CC(=O)OCNBr < CC(=O)ONCBr < C=C(O)ONCBr
0.00, 0.49, 1.69

C#C/C(=C\C)C(N)=O < C#C/C=C(\C)C(N)=O < C#CC1=C(C)C1(N)O
0.00, 0.07, 2.41